Lowest calculated barriers found (gas phase, no zero-point energy; products apart; closed-shell steps only)

reactant: C[C@H]1[C@@H]2[C@H](F)[C@@]21C
product: C/C=C(C)/C=C/F
barrier: 229 ± 9 kJ/mol
reaction energy: -94 ± 2 kJ/mol

reactant: C[C@H]1[C@@H]2[C@H](F)[C@@]21C
product: C=C1[C@@H](C)C[C@@H]1F
barrier: 309 ± 2 kJ/mol
reaction energy: -60 ± 2 kJ/mol

* * *

reactant: O=C(NF)Nc1ccc(C(F)(F)F)cc1
product: O/C(=N/F)Nc1ccc(C(F)(F)F)cc1
barrier: 193 ± 4 kJ/mol
reaction energy: +39 ± 4 kJ/mol

reactant: O=C(NF)Nc1ccc(C(F)(F)F)cc1
product: NF.O=C=Nc1ccc(C(F)(F)F)cc1
barrier: 205 ± 4 kJ/mol
reaction energy: +92 ± 4 kJ/mol

reactant: O=C(NF)Nc1ccc(C(F)(F)F)cc1
product: [O-]/C(=N\F)[NH2+]c1ccc(C(F)(F)F)cc1
barrier: 214 ± 4 kJ/mol
reaction energy: +132 ± 4 kJ/mol

reactant: O=C(NF)Nc1ccc(C(F)(F)F)cc1
product: O/C(=N/c1ccc(C(F)(F)F)cc1)NF
barrier: 222 ± 4 kJ/mol
reaction energy: +76 ± 4 kJ/mol

* * *

reactant: C=C1NCC(C)C1(C)C
product: CC1=NCC(C)C1(C)C
barrier: 266 ± 3 kJ/mol
reaction energy: -32 ± 3 kJ/mol

reactant: C=C1NCC(C)C1(C)C
product: [CH-]=C1[NH2+]CC(C)C1(C)C
barrier: 330 ± 3 kJ/mol
reaction energy: +284 ± 3 kJ/mol

reactant: C=C1NCC(C)C1(C)C
product: C=C1[NH2+]C[C-](C)C1(C)C
barrier: 352 ± 3 kJ/mol
reaction energy: +337 ± 3 kJ/mol

reactant: C=C1NCC(C)C1(C)C
product: C=NC(=C)C(C)(C)CC
barrier: 467 ± 3 kJ/mol
reaction energy: +73 ± 3 kJ/mol